Calculated reactions (gas phase, electronic energies; closed-shell steps only)

CCO/C(=C\Br)OC

| product | barrier (kcal/mol) | kind |
|---|---|---|
| C=C.COC(=O)CBr | 38.2 ± 0.6 | loss of ethylene |
| CCOC(=O)C(C)Br | 63.4 ± 0.6 | [1,3] shift of a group |
| C=C.CO/C(O)=C/Br | 64.0 ± 0.6 | loss of ethylene |
| CCC(Br)C(=O)OC | 65.8 ± 0.6 | [1,3] shift of a group |
| CCOC#CBr.CO | 78.7 ± 0.6 | loss of methanol |
| CCO/C(=[C-]\Br)[OH+]C | 78.8 ± 0.6 | [1,3] hydrogen shift |
| CC=O.CO/C=C/Br | 100.6 ± 0.6 | loss of acetaldehyde |

* * *

CC#CC(C)(C)P

| product | barrier (kcal/mol) | kind |
|---|---|---|
| C/C=C1/PC1(C)C | 60.8 ± 2.1 |  |

* * *

C=CC(C#N)OC/C=C\OC(C)=O

| product | barrier (kcal/mol) | kind |
|---|---|---|
| CC(=O)OC1CC=C(C#N)OCC1 | 49.7 ± 0.9 |  |

* * *

C=CC(OC/C=C/N)c1cccs1

| product | barrier (kcal/mol) | kind |
|---|---|---|
| N[C@@H]1C=CO[C@@H](c2cccs2)CC1 | 51.0 ± 0.9 |  |
| C=CC(O)c1cccs1.C=CC=N | 64.1 ± 0.9 |  |

* * *

CN(C)C(=S)CF

| product | barrier (kcal/mol) | kind |
|---|---|---|
| CN(C)/C(S)=C\F | 55.0 ± 0.5 | [1,3] hydrogen shift |
| C/N=C(\CF)SC | 67.8 ± 0.5 | [1,3] shift of a group |
| C=C(SF)N(C)C | 73.1 ± 2.1 | [1,3] shift of a group |
| C[NH+](C)/C([S-])=C\F | 78.5 ± 0.5 | [1,3] hydrogen shift |
| CN1CC1(S)CF | 81.8 ± 0.5 |  |
| C=NC.FC[C]S | 94.2 ± 0.5 |  |

* * *

C#CC(C=C)OC/C=C/SC

| product | barrier (kcal/mol) | kind |
|---|---|---|
| C#CC1=CCC(SC)CCO1 | 40.9 ± 0.8 |  |
| C#CC(=O)C=C.C=CCSC | 41.8 ± 0.8 |  |
| CS/C=C/COC1=CCC=C1 | 67.1 ± 0.8 |  |

* * *

O=NCSC1CS1

| product | barrier (kcal/mol) | kind |
|---|---|---|
| C=NO.S=C1CS1 | 39.6 ± 0.5 |  |
| C=[N+]([O-])C1CSS1 | 48.0 ± 0.6 |  |
| C=NOSCC=S | 51.1 ± 0.7 |  |
| O=NCSCC=S | 56.3 ± 0.5 |  |
| O/N=C/SC1CS1 | 60.8 ± 0.5 | [1,3] hydrogen shift |

* * *

C#CN(S)CNC

| product | barrier (kcal/mol) | kind |
|---|---|---|
| C=C=NS.C=NC | 32.0 ± 0.5 |  |
| C=C=[N+]([S-])CNC | 44.8 ± 0.5 | [1,4] hydrogen shift |